Computed barriers and reaction energies (electronic energies, gas phase; relative to separate molecules; products apart, ions in contact; closed-shell steps only; from a machine-learned potential)

reactant: C#CC(F)(CC)C(=[CH2:1])[NH:2][CH2:3][OH:4]
product: C#CC(F)(CC)C([CH3:1])=[NH:2].[CH2:3]=[O:4]
bonds: broken N2-C3, O4-H5; formed C1-H5
reaction energy: 14.8 ± 0.8 kcal/mol
barrier: 38.1 ± 0.8 kcal/mol

reactant: C#CC(F)(CC)C(=C)[NH:1][CH2:2][OH:3]
product: C#CC(F)(CC)C(=C)[NH2:1].[CH2:2]=[O:3]
bonds: broken N1-C2, O3-H4; formed N1-H4
reaction energy: 17.9 ± 0.8 kcal/mol
barrier: 50.1 ± 0.8 kcal/mol

reactant: C#CC(F)(CC)C(=C)[NH:1][CH2:2][OH:3]
product: C#CC(F)(CC)C(=C)[N:1]=[CH2:2].[OH2:3]
bonds: broken N1-H4, C2-O3; formed O3-H4
reaction energy: 15.3 ± 0.8 kcal/mol
barrier: 58.1 ± 0.8 kcal/mol

reactant: C=[C:3]([C:2](F)(C#[CH:1])CC)[NH:4]CO
product: C=[C:3]=[N:4]CO.CC[C:2](F)=C=[CH2:1]
bonds: broken C2-C3, N4-H5; formed C1-H5
reaction energy: 31.8 ± 0.8 kcal/mol
barrier: 66.8 ± 0.8 kcal/mol

reactant: CCC(F)([C:2]#[CH:1])[C:3](NC[OH:5])=[CH2:4]
product: CC[C@@]1(F)[C@@:2]23[CH2:1][O:5]CN[C@@:3]12[CH2:4]3
bonds: broken O5-H6; formed C1-O5, C1-H6, C2-C3, C2-C4
reaction energy: 3.0 ± 0.8 kcal/mol
barrier: 79.2 ± 0.8 kcal/mol


reactant: C=C(N=O)C(CBr)[S:1][O:2]N
product: C=C(N=O)C(CBr)[S-:1].[NH2+]=[O:2]
bonds: broken S1-O2
reaction energy: 37.1 ± 2.1 kcal/mol
barrier: 40.4 ± 2.1 kcal/mol

reactant: NOSC(CBr)C(N=[O:2])=[CH2:1]
product: NOSC(CBr)C1=N[O:2][CH2:1]1
bonds: formed C1-O2
reaction energy: -1.4 ± 0.7 kcal/mol
barrier: 42.6 ± 0.7 kcal/mol


reactant: CO[S:1](=O)(=O)[O:2]C.F[B:3](F)[F:4]
product: CO[S:1](=O)(=O)[F:4].C[O:2][B:3](F)F
bonds: broken S1-O2, B3-F4; formed S1-F4, O2-B3
reaction energy: 17.0 ± 0.8 kcal/mol
barrier: 54.9 ± 0.8 kcal/mol

reactant: COS(=O)(=O)[O:1][CH3:2].F[B:3](F)[F:4]
product: COS(=O)(=O)[O:1][B:3](F)F.[CH3:2][F:4]
bonds: broken O1-C2, B3-F4; formed O1-B3, C2-F4
reaction energy: 13.8 ± 0.8 kcal/mol
barrier: 55.1 ± 0.8 kcal/mol

reactant: CO[S:1](O[CH3:4])(=[O:2])=[O:3].F[B:5](F)F
product: CO[S:1]1([OH:2])([O:3][B-:5](F)(F)F)=[O+][CH2:4]1
bonds: broken C4-H6; formed S1-C4, O2-H6, O3-B5
reaction energy: 52.3 ± 0.8 kcal/mol
barrier: 76.7 ± 0.8 kcal/mol


reactant: C/N=[C:1]1/[O:2]CC(C)C[PH:3]1
product: CN=[C:1]=[P:3]CC(C)C[OH:2]
bonds: broken C1-O2, P3-H4; formed O2-H4
reaction energy: 14.7 ± 0.6 kcal/mol
barrier: 55.5 ± 0.6 kcal/mol

reactant: CC1CO/[C:2](=[N:1]/C)[PH:3]C1
product: C[C@H]1CO[C@@H:2]2[N:1](C)[P:3]2C1
bonds: broken P3-H4; formed N1-P3, C2-H4
reaction energy: 5.2 ± 0.6 kcal/mol
barrier: 56.7 ± 2.1 kcal/mol

reactant: CC1CO/C(=[N:1]/C)[PH:2]C1
product: CC1COC([NH:1]C)=[P:2]C1
bonds: broken P2-H3; formed N1-H3
reaction energy: -6.0 ± 0.6 kcal/mol
barrier: 63.9 ± 0.6 kcal/mol

reactant: C/N=C1\PC[CH:3](C)[CH2:2][O:1]1
product: C/N=C(\PC[C:3](C)=[CH2:2])[OH:1]
bonds: broken O1-C2, C3-H4; formed O1-H4
reaction energy: 2.0 ± 0.6 kcal/mol
barrier: 75.0 ± 0.6 kcal/mol

reactant: CC1CP/C(=[N:1]\C)[O:2][CH2:3]1
product: CC1CPC(=[O:2])[N:1](C)[CH2:3]1
bonds: broken O2-C3; formed N1-C3
reaction energy: -23.5 ± 0.6 kcal/mol
barrier: 75.6 ± 0.7 kcal/mol


reactant: C[C@:1]12CC[C@:2](C)([CH2:3]1)[CH2:4]2
product: C[C:1](CC[C:2](C)=[CH2:3])=[CH2:4]
bonds: broken C1-C3, C2-C4
reaction energy: 8.4 ± 0.3 kcal/mol
barrier: 62.2 ± 2.0 kcal/mol

reactant: C[C@@]12CC[C@@:2]([CH3:1])(C1)[CH2:3]2
product: CC1([CH3:3])CC[C:2](=[CH2:1])C1
bonds: broken C1-H4, C2-C3; formed C3-H4
reaction energy: -7.1 ± 0.3 kcal/mol
barrier: 90.6 ± 0.4 kcal/mol

reactant: C[C@]12CC[C@:2]([CH3:1])(C1)[CH2:3]2
product: C[C@]12CC[C@H:2](C1)[CH2:1][CH2:3]2
bonds: broken C1-H4, C2-C3; formed C1-C3, C2-H4
reaction energy: -18.5 ± 0.3 kcal/mol
barrier: 99.5 ± 0.3 kcal/mol


reactant: CC[C:1](COC)([CH3:2])[S:3]C
product: CC[C:1](COC)=[CH2:2].C[SH:3]
bonds: broken C1-S3, C2-H4; formed S3-H4
reaction energy: 23.8 ± 0.6 kcal/mol
barrier: 70.0 ± 0.7 kcal/mol

reactant: COC[C:2](C)([CH2:1]C)[S:3]C
product: COC/[C:2](C)=[CH:1]\C.C[SH:3]
bonds: broken C1-H4, C2-S3; formed S3-H4
reaction energy: 23.1 ± 0.6 kcal/mol
barrier: 70.2 ± 0.7 kcal/mol

reactant: CCC(C)(SC)[CH2:1][O:2][CH3:3]
product: CCC(C)(SC)[CH:1]=[O:2].[CH4:3]
bonds: broken C1-H4, O2-C3; formed C3-H4
reaction energy: -0.9 ± 0.6 kcal/mol
barrier: 91.9 ± 2.1 kcal/mol


reactant: C1O[C@@:2]2(N=[O:1])[C@@H]1[S:3]2
product: C1O[C:2]2=N[O:1][S:3]C12
bonds: broken C2-S3; formed O1-S3
reaction energy: -6.5 ± 0.5 kcal/mol
barrier: 19.0 ± 2.1 kcal/mol

reactant: O=N[C@@:1]12OC[C@@H:2]1S2
product: [O-]/N=[C:1]1\OC[CH:2]=[S+]1
bonds: broken C1-C2
reaction energy: 2.7 ± 2.1 kcal/mol
barrier: 29.0 ± 2.1 kcal/mol

reactant: O=[N:1][C@@:2]12OC[C@@H:3]1[S:4]2
product: O=[N:1][S:4][C:2]1=[CH:3]CO1
bonds: broken N1-C2, C3-S4; formed N1-S4
reaction energy: -4.2 ± 0.5 kcal/mol
barrier: 43.4 ± 2.1 kcal/mol

reactant: O=N[C@:1]12[C@H]([CH2:3][O:2]1)[S:4]2
product: O=N[C:1](C1[CH2:3][S:4]1)=[O:2]
bonds: broken C1-S4, O2-C3; formed C3-S4
reaction energy: -25.8 ± 2.1 kcal/mol
barrier: 45.1 ± 2.1 kcal/mol

reactant: O=N[C@@]12O[CH2:1][C@@H:2]1[S:3]2
product: O=NC1([SH:3])O[CH:1]=[CH:2]1
bonds: broken C1-H4, C2-S3; formed S3-H4
reaction energy: 0.9 ± 0.5 kcal/mol
barrier: 70.2 ± 0.5 kcal/mol


reactant: C=NN(N)[C@@H](C)[C@:1]1([SiH3])[CH2:2][CH2:3][O:4]1
product: C=NN(N)C(C)[C:1]([SiH3])=[CH2:2].[CH2:3]=[O:4]
bonds: broken C1-O4, C2-C3
reaction energy: 8.7 ± 0.8 kcal/mol
barrier: 61.8 ± 2.1 kcal/mol

reactant: C=NN(N)[C@@H](C)[C@:1]1([SiH3:2])CC[O:3]1
product: C=NN(N)C(C)[C:1](CC[OH:3])=[SiH2:2]
bonds: broken C1-O3, Si2-H4; formed O3-H4
reaction energy: 8.2 ± 0.8 kcal/mol
barrier: 62.4 ± 0.8 kcal/mol

reactant: C[C@@H]([C@]1([SiH3:5])CCO1)[N:3]([N:2]=[CH2:1])[NH2:4]
product: C[C@@H]([C@]1([SiH2:5][NH:2][CH3:1])CCO1)[N:3]=[NH:4]
bonds: broken N2-N3, N4-H6, Si5-H7; formed C1-H6, N2-Si5, N2-H7
reaction energy: -36.5 ± 0.8 kcal/mol
barrier: 69.0 ± 0.8 kcal/mol

reactant: C=NN(N)[C@@H](C)[C@:1]1([SiH3])[CH2:2][CH2:3][O:4]1
product: C=NN(N)C(C)[C:1]([SiH3])=[O:4].[CH2:2]=[CH2:3]
bonds: broken C1-C2, C3-O4
reaction energy: 7.3 ± 0.8 kcal/mol
barrier: 70.3 ± 0.8 kcal/mol

reactant: C=N[N:1](N)[C@@H:2](C)[C@@:3]1([SiH3])OC[CH2:4]1
product: C=N[N:1](N)[C@@:3]1([SiH3])OC[CH2:4][C@@H:2]1C
bonds: broken N1-C2, C3-C4; formed N1-C3, C2-C4
reaction energy: -18.7 ± 0.8 kcal/mol
barrier: 88.5 ± 0.9 kcal/mol


reactant: CO[S:1](=O)(OCSC)=[O:2].C[N+](=[CH2:3])[O-:4]
product: CO[S:1]1(=O)(OCSC)[O:2][CH2:3]N(C)[O:4]1
bonds: formed S1-O4, O2-C3
reaction energy: 33.9 ± 0.9 kcal/mol
barrier: 45.5 ± 0.9 kcal/mol

reactant: C=[N+:2](C)[O-:3].COS(=O)(=O)OC[S:1]C
product: C=[N:2]C.COS(=O)(=O)OC[S:1](C)=[O:3]
bonds: broken N2-O3; formed S1-O3
reaction energy: -15.9 ± 0.9 kcal/mol
barrier: 46.7 ± 0.9 kcal/mol

reactant: C=[N+:3](C)[O-:4].CO[S:2](=O)(=O)[O:1]CSC
product: C=[N:3]C.CO[S:2](=O)(=O)[O:4][O:1]CSC
bonds: broken O1-S2, N3-O4; formed O1-O4, S2-O4
reaction energy: 31.8 ± 0.9 kcal/mol
barrier: 77.1 ± 0.9 kcal/mol


reactant: CCOC=C=[C:1]=C(Br)N[SH:2]
product: CCOC=C=[CH:1]/C(Br)=[NH+]\[S-:2]
bonds: broken S2-H3; formed C1-H3
reaction energy: -7.0 ± 0.7 kcal/mol
barrier: 24.4 ± 0.7 kcal/mol

reactant: CCOC=C=C=[C:1]([Br:2])[NH:3]S
product: CCOC=C=C=[C:1]=[N:3]S.[BrH:2]
bonds: broken C1-Br2, N3-H4; formed Br2-H4
reaction energy: 20.3 ± 0.8 kcal/mol
barrier: 40.3 ± 0.7 kcal/mol

reactant: SNC(Br)=C=[C:4]=C[O:3][CH2:2][CH3:1]
product: SNC(Br)=C=[CH:4]C=[O:3].[CH2:1]=[CH2:2]
bonds: broken C1-H5, C2-O3; formed C4-H5
reaction energy: 4.5 ± 0.7 kcal/mol
barrier: 52.3 ± 0.7 kcal/mol

reactant: CCOC=C=[C:1]=C(Br)[NH:2]S
product: CCOC=C=[CH:1]/C(Br)=[N:2]/S
bonds: broken N2-H3; formed C1-H3
reaction energy: -20.4 ± 0.7 kcal/mol
barrier: 52.8 ± 0.7 kcal/mol


reactant: C[C:2](C=C=O)=[CH2:1].N#CO[CH2:4]C#[N:3]
product: C[C:2](C=C=O)([CH3:1])[N:3]=C=[CH:4]OC#N
bonds: broken C4-H5; formed C1-H5, C2-N3
reaction energy: 7.9 ± 0.8 kcal/mol
barrier: 36.4 ± 0.9 kcal/mol


reactant: CCN(C)[C:1](OCCl)([CH3:2])[F:3]
product: CCN(C)[C:1](OCCl)=[CH2:2].[FH:3]
bonds: broken C1-F3, C2-H4; formed F3-H4
reaction energy: 22.2 ± 0.7 kcal/mol
barrier: 34.0 ± 0.7 kcal/mol

reactant: CCN(C(C)(F)O[CH2:2][Cl:3])[CH3:1]
product: CCN1C(C)(F)O[CH2:2][CH2:1]1.[ClH:3]
bonds: broken C1-H4, C2-Cl3; formed C1-C2, Cl3-H4
reaction energy: -2.5 ± 0.7 kcal/mol
barrier: 67.3 ± 0.8 kcal/mol

reactant: CCN(C)[C:1](C)([F:2])[O:3][CH2:4]Cl
product: CCN(C)[C:1](C)=[O:3].Cl[CH2:4][F:2]
bonds: broken C1-F2, O3-C4; formed F2-C4
reaction energy: 0.0 ± 0.7 kcal/mol
barrier: 71.7 ± 0.7 kcal/mol

reactant: C[CH2:1][N:2](C)[C:3](C)(F)[O:4][CH2:5]Cl
product: C/[CH:1]=[N:2]/C.C[C:3](F)=[O:4].Cl[CH3:5]
bonds: broken C1-H6, N2-C3, O4-C5; formed C5-H6
reaction energy: 11.5 ± 0.7 kcal/mol
barrier: 87.0 ± 0.7 kcal/mol

reactant: CC[N:1]([CH3:2])[C:3](C)(OCCl)[F:4]
product: CC/[N:1]=[C:3](\C)OCCl.[CH3:2][F:4]
bonds: broken N1-C2, C3-F4; formed C2-F4
reaction energy: 18.1 ± 0.7 kcal/mol
barrier: 91.7 ± 0.7 kcal/mol